Calculated reactions (electronic energies, gas phase; closed-shell steps only; ±0.7 kcal/mol)

C[C@@H](CBr)[C@@H]1CNC[C@@H]1Cl

| product | barrier (kcal/mol) | kind |
|---|---|---|
| CC(CBr)C1=CC[NH2+]C1.[Cl-] | 68.6 | loss of chloride |
| C[C@@H](CBr)[C@@H]1C[NH2+]C[C-]1Cl | 76.6 | hydrogen shift |
| C=NC[C@H](Cl)C[C@@H](C)CBr | 111.8 |  |